Reactions found by calculation (gas phase, electronic energies; reactants and products apart)

CC1(C)[CH2:1][O:2]C=[C:3]1O → CC1(C)[CH2:1][C:3]1(O)C=[O:2] ([1,3] shift of a group): broken C1–O2; formed C1–C3; ΔE = 1.2 ± 0.3 kcal/mol, barrier 53.7 ± 2.0 kcal/mol

CC1(C)CO[CH:1]=[C:2]1O → CC1(C)CO[C:1][CH:2]1O ([1,2] hydrogen shift): broken C1–H3; formed C2–H3; ΔE = 38.2 ± 0.3 kcal/mol, barrier 59.5 ± 0.3 kcal/mol

CC1(C)CO[CH:1]=C1[OH:2] → CC1(C)CO[CH2:1]C1=[O:2] ([1,3] hydrogen shift): broken O2–H3; formed C1–H3; ΔE = -13.5 ± 0.3 kcal/mol, barrier 65.6 ± 0.3 kcal/mol

C[C:1]1(C)COC=[C:2]1[OH:3] → C[CH:1](C)COC=[C:2]=[O:3] (rearrangement): broken C1–C2, O3–H4; formed C1–H4; ΔE = 19.2 ± 0.3 kcal/mol, barrier 86.8 ± 0.3 kcal/mol

* * *

CC1=C(F)N[CH:1]([F:2])[CH2:3]1 → Cc1c(F)[nH][cH:1][cH:3]1.[FH:2] (loss of hydrogen fluoride): broken C1–F2, C3–H4; formed F2–H4; ΔE = 0.4 ± 0.6 kcal/mol, barrier 42.9 ± 0.6 kcal/mol

CC1=C(F)[NH:1][CH:2]([F:3])C1 → CC1=C(F)[N:1]=[CH:2]C1.[FH:3] (loss of hydrogen fluoride): broken N1–H4, C2–F3; formed F3–H4; ΔE = 10.0 ± 0.6 kcal/mol, barrier 44.8 ± 0.6 kcal/mol

C[C:1]1=C(F)N[CH:2](F)C1 → C[CH:1]1C[C-:2](F)[NH+]=C1F (hydrogen shift): broken C2–H3; formed C1–H3; ΔE = 42.7 ± 0.6 kcal/mol, barrier 70.8 ± 0.6 kcal/mol

CC1=C(F)N[CH:1](F)[CH2:2]1 → CC([C-](F)/[NH+]=[CH:1]/F)=[CH2:2] (ring opening): broken C1–C2; ΔE = 57.4 ± 0.6 kcal/mol, barrier 76.0 ± 2.1 kcal/mol

C[C:1]1=C(F)[NH:2]C(F)C1 → C[C@@H:1]1C[C@@H](F)[N:2]=C1F (rearrangement): broken N2–H3; formed C1–H3; ΔE = -7.4 ± 0.6 kcal/mol, barrier 79.4 ± 0.6 kcal/mol

CC1=[C:1]([F:2])[NH:3]C(F)C1 → CC1=[C:1]=[N:3]C(F)C1.[FH:2] (loss of hydrogen fluoride): broken C1–F2, N3–H4; formed F2–H4; ΔE = 76.7 ± 2.1 kcal/mol, barrier 92.8 ± 0.6 kcal/mol

* * *

C[C@@]1(P)CO[C@@:1]1([CH3:2])[F:3] → CC1(P)CO[C:1]1=[CH2:2].[FH:3] (loss of hydrogen fluoride): broken C1–F3, C2–H4; formed F3–H4; ΔE = 20.9 ± 0.6 kcal/mol, barrier 51.0 ± 0.6 kcal/mol

C[C@@:1]1(P)[CH2:2][O:3][C@@:4]1(C)F → C[C:1](P)=[CH2:2].C[C:4](F)=[O:3] (retro-[2+2] cycloaddition): broken C1–C4, C2–O3; ΔE = -4.6 ± 0.6 kcal/mol, barrier 59.8 ± 0.6 kcal/mol

C[C@]1(F)[C@](C)([PH2:1])[CH2:2][O:3]1 → CC12C(C)(F)[O:3][PH2:1]1[CH2:2]2 (rearrangement): broken C2–O3; formed P1–C2, P1–O3; ΔE = 18.3 ± 0.6 kcal/mol, barrier 61.9 ± 0.6 kcal/mol

C[C@@:1]1(P)[CH2:2][O:3][C@@:4]1(C)F → C/[C:1](P)=[C:4](/C)F.[CH2:2]=[O:3] (retro-[2+2] cycloaddition): broken C1–C2, O3–C4; ΔE = 17.9 ± 0.6 kcal/mol, barrier 67.6 ± 0.6 kcal/mol

C[C@@]1(F)O[CH2:3][C@@:1]1(C)[PH2:2] → CC(F)(O[CH3:3])[C:1](C)=[PH:2] (rearrangement): broken C1–C3, P2–H4; formed C3–H4; ΔE = 1.5 ± 0.6 kcal/mol, barrier 79.1 ± 0.6 kcal/mol

* * *

CC(C)(BO)[NH2:1].NCC(=S)[C:3]#[N:2] → CC(C)(BO)[NH:1][C:3](C(=S)CN)=[NH:2] (addition): broken N1–H4; formed N1–C3, H4–N2; ΔE = -18.9 ± 0.8 kcal/mol, barrier 50.4 ± 0.8 kcal/mol